Isomers by computed energy, kcal/mol (electronic energies, gas phase; best shapes found)

C[C@@H]1C[C@H]2CN1CN2  0.0
CC1CCN=CCN1  1.9 ± 0.6
C=N[C@@H]1CN[C@H](C)C1  2.1 ± 0.6
C=N[C@H]1[CH-][C@@H](C)[NH2+]C1  70.0 ± 0.6

CN(S)/C=C(\F)C(=O)CF  0.0
C/[N+]([S-])=C/C(F)C(=O)CF  1.8 ± 0.7
CN(S)/C=C(F)/C(O)=C\F  16.5 ± 0.7
C[N+](=S)C/C(F)=C(/[O-])CF  29.7 ± 2.1